Calculated start, saddle point and product (gas phase, electronic energies; ±0.5 kcal/mol)

O=C(CBr)C1CC1 → BrCC1=CCCO1 ([1,3] shift of a group)

Reactant (Å):
O -1.642 -0.370 0.805
C -0.570 0.194 0.719
C -0.145 1.165 1.799
Br 0.167 2.923 1.034
C 0.377 -0.056 -0.389
C -0.226 -0.404 -1.732
C 0.416 -1.473 -0.928
H 0.793 0.862 2.256
H -0.932 1.266 2.537
H 1.295 0.510 -0.383
H -1.305 -0.394 -1.768
H 0.288 -0.029 -2.603
H 1.380 -1.845 -1.235
H -0.235 -2.177 -0.430

Transition state (Å), 56.0 kcal/mol above it:
O -0.692 -0.880 1.087
C -0.095 0.166 0.736
C 0.010 1.215 1.822
Br 0.503 3.005 1.252
C 0.388 0.377 -0.556
C -0.266 -0.421 -1.664
C -0.128 -1.720 -1.037
H 0.760 0.915 2.547
H -0.954 1.289 2.315
H 1.154 1.100 -0.788
H -1.288 -0.133 -1.891
H 0.366 -0.320 -2.545
H 0.866 -2.120 -0.904
H -0.964 -2.305 -0.693

Product (Å), at -1.8 kcal/mol:
O -0.491 -0.881 0.731
C 0.018 0.376 0.520
C 0.186 1.132 1.786
Br 0.706 2.969 1.492
C 0.249 0.673 -0.758
C -0.187 -0.496 -1.602
C -0.363 -1.577 -0.528
H 0.958 0.684 2.404
H -0.747 1.153 2.343
H 0.618 1.616 -1.119
H -1.119 -0.278 -2.128
H 0.552 -0.794 -2.343
H 0.523 -2.210 -0.463
H -1.245 -2.197 -0.653

Changing bonds at start, saddle and product (Å; atoms numbered as listed): C5-C7 1.52, 2.21, 2.34; O1-C7 2.91, 2.35, 1.45